Lowest calculated barriers found (electronic energies, gas phase; products apart; closed-shell steps only; machine-learned potential)

reaction, barrier, reaction energy (kcal/mol)
CN(CN)CC=C=O>>C/N=C\N.C=CC=O  33.0 ± 0.6  3.3 ± 0.6
CN(CN)CC=C=O>>C=CC=O.C=NCN  44.0 ± 0.6  13.8 ± 0.6
CN(CN)CC=C=O>>CN1CCC(=O)NC1  46.0 ± 0.6  -35.8 ± 0.6
CN(CN)CC=C=O>>C=N.CNCC=C=O  55.8 ± 0.6  20.6 ± 0.6
CN(CN)CC=C=O>>NCN1CCC(=O)C1  66.1 ± 0.6  -23.3 ± 0.6
CC=C=C(CC)CC>>C=C.CCC#CCC  59.0 ± 0.4  27.1 ± 0.3
CC=C=C(CC)CC>>CCC1=CC(C)CC1  104.7 ± 0.3  -27.3 ± 0.3
CP[C@H]1C[C@]1(Br)C(C)=O>>CPC1CC(Br)=C(C)O1  48.4 ± 2.1  -3.2 ± 0.6
CP[C@H]1C[C@]1(Br)C(C)=O>>C=C(O)[C@@]1(Br)C[C@@H]1PC  70.7 ± 0.7  14.3 ± 0.6
CP[C@H]1C[C@]1(Br)C(C)=O>>Br.CPC1C=C1C(C)=O  75.7 ± 0.6  45.5 ± 0.6
CP[C@H]1C[C@]1(Br)C(C)=O>>C=C=O.CP[C@H]1C[C@H]1Br  90.2 ± 0.6  31.3 ± 0.6